Computed reactions and their energies (gas phase, no zero-point energy; reactants and products apart; closed-shell steps only; ±3 kJ/mol)

reaction, reaction energy (kJ/mol)
NC=C=CSN.O=[C-]/C(Br)=C1/C2O[S+]12 >> NC#C[C@@H](SN)[C@@]1(C(Br)=C=O)COS1  -94
CC(C)C(C)(Br)C(=S)CO >> Br.C=C(C(=S)CO)C(C)C  77
CC(C)C(C)(Br)C(=S)CO >> Br.CC(C)=C(C)C(=S)CO  73
CC(C)C(C)(Br)C(=S)CO >> C/C(Br)=C(\S)CO.C=CC  118
CC(C)C(C)(Br)C(=S)CO >> C=C(Br)C(C)C.OCC=S  114
CC(C)C(C)(Br)C(=S)CO >> C=O.CC(C)C(C)(Br)C=S  97
CC[C@@H](C)O[C@@H](C)C[SiH2]C >> C=CCC.C[SiH2]CC(C)O  78
CC[C@@H](C)O[C@@H](C)C[SiH2]C >> C/C=C/C.C[SiH2]CC(C)O  67
C/C(P)=C\N.COC(F)C=N >> CO[C@@H](F)[C@H](N)[C@](C)(P)C=N  -79
C/C(P)=C\N.COC(F)C=N >> CO[C@@H](F)CN[C@@H](N)C(C)=P  -56
C/C(P)=C\N.COC(F)C=N >> C=C(P)[C@@H](N)[C@H](N)[C@@H](F)OC  -76
C/C(P)=C\N.COC(F)C=N >> CO/C(F)=C/N[C@@H](N)[C@H](C)P  -35